Computed reactions, easiest found (electronic energies, gas phase; reactants and products apart; closed-shell steps only; from a machine-learned potential)

From C1=C2CCC2S1
→ S=CC1=CCC1: barrier 79 ± 2 kJ/mol; reaction energy -90 ± 2 kJ/mol
→ C#CCCC=S: barrier 212 ± 9 kJ/mol; reaction energy -43 ± 2 kJ/mol

---

From CC1=CC1(O)F.OC1CS[SiH2]1
→ C=C(C)C(=O)F.OC1CS[SiH2]1: barrier 104 ± 3 kJ/mol; reaction energy -205 ± 3 kJ/mol
→ C/C(=C/[SiH2]C1CS1)C(=O)F.O: barrier 111 ± 3 kJ/mol; reaction energy -205 ± 3 kJ/mol
→ CC1=CC1(F)O[SiH2]SCCO: barrier 119 ± 3 kJ/mol; reaction energy -188 ± 3 kJ/mol
→ C[C@@]1(O[C@@H]2CS[SiH2]2)C[C@]1(O)F: barrier 176 ± 3 kJ/mol; reaction energy -130 ± 3 kJ/mol

---

From CCCC(Cl)O/C(Cl)=N/C
→ CC/C=C/Cl.CNC(=O)Cl: barrier 189 ± 3 kJ/mol; reaction energy -1 ± 3 kJ/mol
→ CCCC=O.CN=C(Cl)Cl: barrier 246 ± 3 kJ/mol; reaction energy +79 ± 3 kJ/mol
→ C/N=C(/O)Cl.CC/C=C\Cl: barrier 270 ± 3 kJ/mol; reaction energy +71 ± 3 kJ/mol
→ CCC(Cl)CO/C(Cl)=N/C: barrier 308 ± 3 kJ/mol; reaction energy 0 ± 3 kJ/mol

---

From CC1=NO[C@@H](C)C[C@@H]1C(C)C
→ C=CC[C@H](C(C)C)[C@H](C)N=O: barrier 282 ± 3 kJ/mol; reaction energy +137 ± 3 kJ/mol

---

From CNC(F)(C#N)OC
→ C/N=C(/C#N)OC.F: barrier 158 ± 2 kJ/mol; reaction energy +41 ± 2 kJ/mol
→ C/N=C(\C#N)OC.F: barrier 173 ± 2 kJ/mol; reaction energy +23 ± 2 kJ/mol
→ C/N=C(/F)C#N.CO: barrier 260 ± 2 kJ/mol; reaction energy +77 ± 2 kJ/mol
→ C/N=C(\F)C#N.CO: barrier 263 ± 3 kJ/mol; reaction energy +78 ± 2 kJ/mol
→ C=O.CNC(F)=C=N: barrier 281 ± 2 kJ/mol; reaction energy +220 ± 2 kJ/mol
→ CF.CNC(=O)C#N: barrier 292 ± 2 kJ/mol; reaction energy -12 ± 2 kJ/mol
→ C=N.COC(F)=C=N: barrier 314 ± 2 kJ/mol; reaction energy +256 ± 2 kJ/mol

---

From C=CC(S)C=S.CN=C=CCCl
→ C=CC(C=S)S/C(CCCl)=N\C: barrier 97 ± 4 kJ/mol; reaction energy -132 ± 4 kJ/mol

---

From C=C(CO)N(C)NC
→ C/N=C(\C)CO.C=N: barrier 192 ± 3 kJ/mol; reaction energy -40 ± 2 kJ/mol
→ CN/[N+](C)=C(/C)C[O-]: barrier 205 ± 2 kJ/mol; reaction energy +182 ± 2 kJ/mol
→ CC/C(CO)=[N+](/C)[NH-]: barrier 281 ± 2 kJ/mol; reaction energy +27 ± 2 kJ/mol
→ C=CN(C)NC.C=O: barrier 437 ± 2 kJ/mol; reaction energy +88 ± 2 kJ/mol

---

From CNC[C@@H]1NCO[C@@H]1C
→ C=N[C@@H](CNC)[C@@H](C)O: barrier 278 ± 3 kJ/mol; reaction energy +21 ± 3 kJ/mol
→ CC=O.[CH2-]/[NH+]=C/CNC: barrier 278 ± 3 kJ/mol; reaction energy +221 ± 3 kJ/mol
→ C=CC(CNC)NCO: barrier 284 ± 3 kJ/mol; reaction energy +51 ± 3 kJ/mol
→ C.C=NC(C=O)CNC: barrier 370 ± 3 kJ/mol; reaction energy +86 ± 3 kJ/mol
→ CCOC/N=C/CNC: barrier 436 ± 3 kJ/mol; reaction energy +59 ± 3 kJ/mol